Isomers by computed energy, kcal/mol (gas phase, no zero-point energy; best shapes found; machine-learned potential, ±0.6 kcal/mol)

CC1(NN)ONC(=S)O1 < C/C(=N/N)OC(=S)NO < C[C@]12NN[C@](S)(NO1)O2
0.0, 6.5, 7.8

---

C=C(C)CS(C)(=O)=O < CC(C)=CS(C)(=O)=O < C[C@H]1C[C@@H]1S(C)(=O)=O < C=C(C)COS(C)=O < C=C(C)C=S(C)(=O)O < C=C1CS(C)(=O)(O)C1
0.0, 0.3, 4.7, 13.6, 41.8, 62.0

---

CC(=O)CC(O)CC=O < CC1=C[C@H](O)C[C@H](O)O1 < CC1=C[C@H](O)C[C@@H](O)O1 < C/C(O)=C/C(O)CC=O < CC(=O)C[C@H]1C[C@H](O)O1 < C[C@]1(O)C[C@H](CC=O)O1
0.0, 0.5, 2.9, 7.8, 13.8, 15.0

---

CC1=NC(=O)OCN1 < C=N/C(C)=N\C(=O)O < C/C(N=C=O)=N/CO < CC(=N/C=O)/N=C/O < C=C(N=C=O)NCO
0.0, 9.0, 10.2, 13.6, 17.5